Lowest calculated barriers found (gas phase, electronic energies; relative to separate molecules; ±0.6 kcal/mol)

reactant: C#N.CC/C=C/N(C)C
product: C/C=C\C(C=N)N(C)C
barrier: 38 kcal/mol
reaction energy: -4 kcal/mol

reactant: C#N.CC/C=C/N(C)C
product: C=NC(/C=C/C)N(C)C
barrier: 39 kcal/mol
reaction energy: 1 kcal/mol

reactant: C#N.CC/C=C/N(C)C
product: C/C=C/C(C=N)N(C)C
barrier: 40 kcal/mol
reaction energy: -5 kcal/mol

reactant: C#N.CC/C=C/N(C)C
product: CC/C=C/N=C\N(C)C
barrier: 64 kcal/mol
reaction energy: -9 kcal/mol

reactant: C#N.CC/C=C/N(C)C
product: CC(C=N)/C=C/N(C)C
barrier: 88 kcal/mol
reaction energy: -10 kcal/mol

reactant: C=N[C@]1(O)CS[C@@H](C#CCl)O1
product: C=NC(=O)CSC(O)C#CCl
barrier: 38 kcal/mol
reaction energy: 1 kcal/mol

reactant: C=N[C@]1(O)CS[C@@H](C#CCl)O1
product: C=NC(O)(C=S)OC=C=CCl
barrier: 53 kcal/mol
reaction energy: 13 kcal/mol

reactant: O=C=CCCl.O=CO
product: O=COC(=O)CCCl
barrier: 15 kcal/mol
reaction energy: -25 kcal/mol

reactant: O=C=CCCl.O=CO
product: O=CC(CCl)C(=O)O
barrier: 40 kcal/mol
reaction energy: -26 kcal/mol

reactant: O=C=CCCl.O=CO
product: O=C(/C=C/Cl)OCO
barrier: 51 kcal/mol
reaction energy: -14 kcal/mol